Easiest computed reactions found for CC(=O)NCC(=O)Cl, by partner (gas phase, electronic energies; relative to separate molecules; products apart, ions in contact)

| partner | products | barrier (eV) | reaction energy (eV) |
|---|---|---|---|
| formaldehyde oxide | CC(=O)NCC1(Cl)OCOO1 | -0.27 ± 0.03 | -1.95 ± 0.03 |
| dimethylborane | C[BH-](C)[NH+](CC(=O)Cl)C(C)=O | 0.06 ± 0.03 | -0.42 ± 0.03 |
| hydroxyborane | C/C(=[NH+]/CC=O)OBO.[Cl-] | 0.51 ± 0.03 | 0.27 ± 0.03 |
| phosphine | CC(=O)NCC(=O)[PH3]Cl | 0.62 ± 0.03 | 0.26 ± 0.03 |
| vinyl alcohol | CC(=O)NCC(O)(Cl)CC=O | 0.65 ± 0.03 | -0.93 ± 0.03 |
| hydrogen bromide | CC(=O)Br.NCC(=O)Cl | 0.83 ± 0.03 | 0.46 ± 0.03 |
| formonitrile oxide | CC(=O)NCC(=O)O/N=C\Cl | 1.11 ± 0.03 | -1.36 ± 0.03 |
| methylamine | CNC(O)(Cl)CNC(C)=O | 1.29 ± 0.03 | -0.51 ± 0.03 |
| isoprene | C=CC(=C)CC(O)(Cl)CNC(C)=O | 1.38 ± 0.04 | -0.50 ± 0.04 |
| methyl vinyl ether | COC(C)O/C(C)=N\CC(=O)Cl | 1.77 ± 0.04 | -0.18 ± 0.04 |
| cyclopentadiene | CC(=O)N[C@H](C(=O)Cl)[C@@H]1C=CCC1 | 2.07 ± 0.10 | -0.95 ± 0.04 |
| imidazole | CC(=O)NCC(O)(Cl)n1ccnc1 | 2.28 ± 0.04 | -0.38 ± 0.04 |
| 1-methoxybutadiene | CO/C=C/C(C)N(CC(=O)Cl)C(C)=O | 2.29 ± 0.04 | -0.59 ± 0.04 |